Computed reactions, easiest found (gas phase, no zero-point energy; products apart, ions in contact; closed-shell steps only; from a machine-learned potential, ±3 kJ/mol)

CN[Si](C)(O)C(C)(C)NS
- C.CN[Si](=O)C(C)(C)NS: barrier 259 kJ/mol, reaction energy +148 kJ/mol
- CN[Si](C)(O)SNC(C)C: barrier 293 kJ/mol, reaction energy -74 kJ/mol
- CN[C@@](C)(S)[Si@@](C)(O)NC: barrier 331 kJ/mol, reaction energy -15 kJ/mol
- C.C/N=[Si](/O)C(C)(C)NS: barrier 341 kJ/mol, reaction energy +215 kJ/mol

---

C/C(=C/O)P(N)Br
- Br.C/C(C=O)=P\N: barrier 115 kJ/mol, reaction energy +121 kJ/mol
- C/C(=P\N)C(O)Br: barrier 165 kJ/mol, reaction energy +100 kJ/mol
- C/C(=C/O)P=[NH2+].[Br-]: barrier 173 kJ/mol, reaction energy +155 kJ/mol
- CC(C=O)P(N)Br: barrier 258 kJ/mol, reaction energy -15 kJ/mol